[R]c1ccccn1 with ozone (hydrogen transfer between molecules): computed barriers against R (electronic energies, gas phase; relative to separate molecules; products in contact; lowest routes found; ±9 kJ/mol)

R = 2-furyl: O=[O+][O-].c1ccc(-c2ccco2)nc1 → [O-]OO.c1cccc(-c2ccco2)[n+]#1

R,barrier relative to R = H / kJ/mol,reaction energy / kJ/mol
2-oxopropyl,-2,+102
methoxymethyl,-2,+102
H,0,+103
2-furyl,+3,+101
4-fluorophenyl,+6,+102
2-hydroxyethyl,+11,+114
(R = H: 120 kJ/mol)